Substituent effects on [R]C1=CCCS1(=O)=O ([1,5] hydrogen shift), calculated (electronic energies, gas phase; closed-shell steps only; lowest routes found; machine-learned potential, ±0.6 kcal/mol)

R = cyanomethyl: N#CCC1=CCCS1(=O)=O → N#CCC1=S(=O)(O)CC=C1

| R | barrier (kcal/mol) | reaction energy (kcal/mol) |
|---|---|---|
| carboxy | 56.3 | 33.5 |
| acetyl | 57.6 | 35.7 |
| cyano | 57.8 | 36.2 |
| silyl | 58.8 | 38.8 |
| trifluoromethyl | 58.9 | 38.0 |
| dimethylphosphino | 60.1 | 42.0 |
| ethynyl | 60.2 | 40.6 |
| H | 61.6 | 42.5 |
| methylthio | 61.8 | 41.5 |
| isopropenyl | 62.0 | 43.9 |
| mercapto | 62.1 | 42.7 |
| 4-chlorophenyl | 62.1 | 43.1 |
| 4-methylphenyl | 62.5 | 44.0 |
| bromo | 62.9 | 44.4 |
| cyclopropyl | 63.5 | 45.4 |
| oxiranyl | 63.6 | 43.9 |
| chloro | 63.7 | 45.3 |
| aminomethyl | 63.8 | 45.6 |
| hydroxymethyl | 64.0 | 44.3 |
| isopropyl | 64.3 | 46.6 |
| carboxymethyl | 64.3 | 40.2 |
| fluoromethyl | 64.5 | 40.6 |
| chloromethyl | 64.5 | 42.7 |
| methyl | 64.7 | 46.9 |
| cyanomethyl | 65.4 | 45.6 |
| acetoxy | 66.0 | 44.0 |
| amino | 66.7 | 51.3 |
| fluoro | 67.2 | 50.1 |
| dimethylamino | 67.4 | 51.3 |
| hydroxy | 68.4 | 52.0 |
| acetamido | 68.5 | 40.8 |